[1,3] hydrogen shift, calculated reaction energy and barrier (gas phase, no zero-point energy; closed-shell steps only)

reaction energy, barrier in kcal/mol
C/[S+]=C/COC(C)(C)C → CS[C]C[OH+]C(C)(C)C: 32.6 ± 0.6, 41.9 ± 0.6
N=CC(=S)C(F)=S → N=C=C(S)C(F)=S: 1.3 ± 0.5, 57.7 ± 2.1
C/N=C/C(O)C(C)=N → C=C(N)C(O)/C=N/C: 2.5 ± 0.6, 74.4 ± 0.6
[BH3-]/[O+]=C/CC(=O)O → BOCCC(=O)O: -42.9 ± 0.5, 19.9 ± 0.5
C#CC(/C=C/C)CCC → C#C/C(=C\CC)CCC: -4.1 ± 0.4, 84.2 ± 0.4
CCC(CF)N(C)C → CCC([CH-]F)[NH+](C)C: 63.3 ± 0.6, 66.6 ± 0.6
C#CC1=C(O)NCC1C=C → C#CC1=C([OH2+])[N-]CC1C=C: 70.9 ± 0.7, 80.9 ± 0.7
CC(F)C(=O)C(C)(C)Cl → C/C(F)=C(\O)C(C)(C)Cl: 9.2 ± 0.6, 71.9 ± 0.6
NC1=C=COCC1 → N=C1C=COCC1: -41.1 ± 0.5, 28.6 ± 0.5
C[C@H]1[C@H]2C[C@@H]1C(O)=N2 → C[C@H]1[C@H]2C[C@@H]1C(=O)N2: -14.4 ± 0.6, 43.4 ± 0.6